Loss of methylamine: 4 computed examples (electronic energies, gas phase; products apart; closed-shell steps only; from a machine-learned potential)

(reaction energy, barrier; eV)
CNC1CCC=C1OC>>CN.COC1=CCC=C1  0.67 ± 0.03  2.67 ± 0.03
C=NC(C)(CN)NC>>C=NC(=C)CN.CN  0.88 ± 0.03  3.13 ± 0.02
CNC(C)CBr>>C=CCBr.CN  0.96 ± 0.02  2.93 ± 0.02
CNSN(C)CF>>C/[N+]([S-])=C/F.CN  1.17 ± 0.02  2.88 ± 0.09